Computed reactant, transition state and product (gas phase, electronic energies; ±6 kJ/mol)

CCC1=C=CCBC1 → B1CC=CC2(C1)CC2

19
reactant, positions in Å
C -2.26 -1.33 0.36
C -0.93 -1.51 -0.34
C 0.15 -0.62 0.19
C 0.05 0.24 1.21
C 0.54 1.46 1.36
C 0.85 2.16 0.04
B 1.57 1.12 -0.91
C 1.44 -0.43 -0.60
H -2.62 -0.30 0.25
H -3.02 -1.99 -0.07
H -2.17 -1.54 1.42
H -1.03 -1.31 -1.41
H -0.60 -2.55 -0.27
H 0.88 1.88 2.29
H 1.42 3.08 0.18
H -0.07 2.47 -0.49
H 2.22 1.50 -1.84
H 1.49 -1.06 -1.49
H 2.32 -0.68 0.00

19
transition state, 160 kJ/mol above the reactant
C -2.14 -1.34 0.34
C -0.92 -1.70 -0.44
C 0.12 -0.68 -0.05
C -0.24 0.07 1.01
C 0.28 1.30 1.34
C 0.87 2.11 0.21
B 1.54 1.22 -0.89
C 1.38 -0.35 -0.81
H -2.81 -0.62 -0.12
H -2.63 -2.09 0.95
H -1.35 -0.45 1.31
H -1.12 -1.62 -1.52
H -0.56 -2.72 -0.27
H 0.29 1.68 2.35
H 1.55 2.88 0.58
H 0.09 2.69 -0.32
H 2.17 1.73 -1.77
H 1.44 -0.86 -1.77
H 2.26 -0.68 -0.24

19
product, -115 kJ/mol relative to the reactant
C -1.59 -1.22 -0.50
C -0.49 -2.16 -0.12
C -0.25 -0.68 -0.06
C -0.20 -0.05 1.28
C 0.28 1.17 1.53
C 0.79 2.10 0.47
B 0.95 1.45 -0.95
C 0.65 -0.07 -1.12
H -1.84 -1.13 -1.54
H -2.42 -1.11 0.19
H -0.60 -0.64 2.10
H -0.00 -2.71 -0.91
H -0.58 -2.70 0.82
H 0.26 1.53 2.55
H 1.75 2.55 0.76
H 0.13 2.97 0.37
H 1.37 2.10 -1.86
H 0.35 -0.36 -2.12
H 1.67 -0.48 -1.00

Bond lengths, start to saddle to product (Å; atoms in order): C1–H11 1.09, 1.54, 2.84; C1–C3 2.52, 2.39, 1.51; C4–H11 2.86, 1.26, 1.08